Computed reactions, easiest found (gas phase, no zero-point energy; reactants and products apart; closed-shell steps only)

reactant: C=C(F)CC#CC#CC
product: C#CF.C=C=CC#CC
reaction energy: +62.1 ± 0.6 kcal/mol
barrier: 90.6 ± 0.7 kcal/mol


reactant: ClN1CC=CO1.FC1=CNN1
product: FC1=NN[C@H]1[C@H]1CCN(Cl)O1
reaction energy: -42.4 ± 0.8 kcal/mol
barrier: 26.0 ± 0.8 kcal/mol


reactant: C[SiH2][C@]1(C)PS[C@H]1O
product: C[SiH2]/C(C)=C/O.P=S
reaction energy: +25.2 ± 0.6 kcal/mol
barrier: 27.3 ± 0.6 kcal/mol

reactant: C[SiH2][C@]1(C)PS[C@H]1O
product: C[SiH2]C(C)(C=[OH+])P[S-]
reaction energy: +11.7 ± 0.6 kcal/mol
barrier: 28.6 ± 0.6 kcal/mol

reactant: C[SiH2][C@]1(C)PS[C@H]1O
product: C[SiH2]C(C)(C=S)PO
reaction energy: 0.0 ± 0.6 kcal/mol
barrier: 55.0 ± 0.6 kcal/mol

reactant: C[SiH2][C@]1(C)PS[C@H]1O
product: C[SiH2]C(C)=P.OC=S
reaction energy: +29.4 ± 0.6 kcal/mol
barrier: 55.4 ± 0.6 kcal/mol

reactant: C[SiH2][C@]1(C)PS[C@H]1O
product: C[SiH2]C(C)PSC=O
reaction energy: -5.9 ± 0.6 kcal/mol
barrier: 80.2 ± 0.6 kcal/mol


reactant: BCC(N)(CBr)C(C)C
product: BCC(N)(Br)CC(C)C
reaction energy: -3.6 ± 0.6 kcal/mol
barrier: 50.1 ± 0.7 kcal/mol

reactant: BCC(N)(CBr)C(C)C
product: [BH3-]CC([NH3+])(CBr)C(=C)C
reaction energy: +31.9 ± 0.6 kcal/mol
barrier: 70.2 ± 0.6 kcal/mol

reactant: BCC(N)(CBr)C(C)C
product: BCC(=N)CBr.CCC
reaction energy: +16.9 ± 0.6 kcal/mol
barrier: 104.4 ± 0.6 kcal/mol


reactant: CNN(CN)CS
product: CN[NH+](CN)C[S-]
reaction energy: +18.8 ± 0.5 kcal/mol
barrier: 32.3 ± 0.5 kcal/mol

reactant: CNN(CN)CS
product: C=N.CNNCS
reaction energy: +22.9 ± 0.5 kcal/mol
barrier: 64.1 ± 0.5 kcal/mol

reactant: CNN(CN)CS
product: C[NH2+]N([CH-]S)CN
reaction energy: +67.3 ± 0.5 kcal/mol
barrier: 67.6 ± 0.5 kcal/mol

reactant: CNN(CN)CS
product: C=N.NCNCS
reaction energy: +2.7 ± 0.5 kcal/mol
barrier: 72.2 ± 2.1 kcal/mol

reactant: CNN(CN)CS
product: C=S.CNNCN
reaction energy: +26.5 ± 0.5 kcal/mol
barrier: 86.7 ± 0.5 kcal/mol


reactant: C=C(Cl)CC(C)C
product: C=C(C)Cl.C=CC
reaction energy: +24.7 ± 0.5 kcal/mol
barrier: 60.0 ± 0.5 kcal/mol

reactant: C=C(Cl)CC(C)C
product: C=C=CC(C)C.Cl
reaction energy: +30.9 ± 0.5 kcal/mol
barrier: 69.8 ± 0.5 kcal/mol

reactant: C=C(Cl)CC(C)C
product: C#CCC(C)C.Cl
reaction energy: +31.2 ± 0.5 kcal/mol
barrier: 71.1 ± 0.5 kcal/mol

reactant: C=C(Cl)CC(C)C
product: C=C1CC(C)C1.Cl
reaction energy: +25.0 ± 0.5 kcal/mol
barrier: 90.2 ± 0.5 kcal/mol

reactant: C=C(Cl)CC(C)C
product: C[C@@H]1C[C@](C)(Cl)C1
reaction energy: +0.8 ± 0.5 kcal/mol
barrier: 105.3 ± 0.5 kcal/mol


reactant: C=CC(=O)N=N.OCO/C=N/O
product: N=N/C(O)=C/COCO/C=N/O
reaction energy: -6.5 ± 0.8 kcal/mol
barrier: 28.9 ± 0.8 kcal/mol

reactant: C=CC(=O)N=N.OCO/C=N/O
product: N=NC(=O)CCO/N=C/OCO
reaction energy: -13.0 ± 0.8 kcal/mol
barrier: 49.1 ± 0.8 kcal/mol

reactant: C=CC(=O)N=N.OCO/C=N/O
product: CC(O/N=C/OCO)C(=O)N=N
reaction energy: -20.2 ± 0.8 kcal/mol
barrier: 50.2 ± 0.8 kcal/mol


reactant: N=NC(N)[SiH2]CO
product: N#N.[NH3+][CH-][SiH2]CO
reaction energy: +0.9 ± 0.5 kcal/mol
barrier: 19.9 ± 0.5 kcal/mol